Lowest calculated barriers found (electronic energies, gas phase; reactants and products apart; closed-shell steps only; from a machine-learned potential)

Reactant: CC(O)/C=N\O.O=[C-]/C(Br)=C1\C2O[S+]12
Product: CC(/C=N\O)O/C(O)=C(/Br)[C-]1C2O[S+]12
Barrier: 1.18 ± 0.04 eV
Reaction energy: -1.06 ± 0.04 eV

Reactant: CC(O)/C=N\O.O=[C-]/C(Br)=C1\C2O[S+]12
Product: C[C@@H](/C=N\O)OC(=O)[C@@H](Br)[C-]1C2O[S+]12
Barrier: 1.70 ± 0.04 eV
Reaction energy: -1.83 ± 0.04 eV

Reactant: CC(O)/C=N\O.O=[C-]/C(Br)=C1\C2O[S+]12
Product: C/C(O)=C/N(O)C(Br)(C=O)[C-]1C2O[S+]12
Barrier: 1.73 ± 0.10 eV
Reaction energy: -0.73 ± 0.04 eV


Reactant: CC1(C)CC(F)=C(Cl)C1
Product: C=C(F)C1(Cl)CC1(C)C
Barrier: 3.10 ± 0.09 eV
Reaction energy: +1.00 ± 0.03 eV

Reactant: CC1(C)CC(F)=C(Cl)C1
Product: C[C@]12C[C@@H](F)[C@](Cl)(C1)C2
Barrier: 3.30 ± 0.09 eV
Reaction energy: +0.25 ± 0.03 eV

Reactant: CC1(C)CC(F)=C(Cl)C1
Product: CC1(C)C=CC(F)(Cl)C1
Barrier: 3.69 ± 0.09 eV
Reaction energy: -0.16 ± 0.03 eV

Reactant: CC1(C)CC(F)=C(Cl)C1
Product: CC1(C)C=C=C(Cl)C1.F
Barrier: 4.84 ± 0.03 eV
Reaction energy: +3.07 ± 0.03 eV


Reactant: C=C1C[C@@H]1C[C@@](O)(F)C(C)=O
Product: C=C1CC1CC(=O)C(C)=O.F
Barrier: 2.01 ± 0.03 eV
Reaction energy: +0.51 ± 0.03 eV

Reactant: C=C1C[C@@H]1C[C@@](O)(F)C(C)=O
Product: C#CCCCC(O)(F)C(C)=O
Barrier: 3.56 ± 0.09 eV
Reaction energy: -0.21 ± 0.03 eV

Reactant: C=C1C[C@@H]1C[C@@](O)(F)C(C)=O
Product: C=C1CC1C.CC(=O)C(=O)F
Barrier: 4.10 ± 0.03 eV
Reaction energy: +0.62 ± 0.03 eV


Reactant: COCC(O)CC(C)C
Product: CC(C)CC=O.COC
Barrier: 4.45 ± 0.02 eV
Reaction energy: +0.77 ± 0.02 eV


Reactant: CC(C)/C=C/P.O=C1NNC1O
Product: CC(C)C[C@@H](P)OC1=NN[C@@H]1O
Barrier: 1.68 ± 0.04 eV
Reaction energy: -0.07 ± 0.04 eV

Reactant: CC(C)/C=C/P.O=C1NNC1O
Product: CC(C)/C=C/PC(=O)C(O)NN
Barrier: 2.12 ± 0.04 eV
Reaction energy: -0.98 ± 0.04 eV

Reactant: CC(C)/C=C/P.O=C1NNC1O
Product: CC(C)/C=C/PO[C@@H]1NN[C@H]1O
Barrier: 2.49 ± 0.04 eV
Reaction energy: -0.52 ± 0.04 eV

Reactant: CC(C)/C=C/P.O=C1NNC1O
Product: CC(C)C[C@@H](P)N1N[C@H](O)C1=O
Barrier: 2.70 ± 0.04 eV
Reaction energy: -0.92 ± 0.04 eV


Reactant: C#CN(CC)/C(S)=C/Cl
Product: C=C=[N+](CC)/C([S-])=C/Cl
Barrier: 1.14 ± 0.03 eV
Reaction energy: +0.44 ± 0.03 eV

Reactant: C#CN(CC)/C(S)=C/Cl
Product: C#C[NH+](CC)/C([S-])=C/Cl
Barrier: 1.54 ± 0.03 eV
Reaction energy: +1.17 ± 0.03 eV

Reactant: C#CN(CC)/C(S)=C/Cl
Product: C#C/N=C(/S)CCl.C=C
Barrier: 2.21 ± 0.03 eV
Reaction energy: +0.65 ± 0.03 eV

Reactant: C#CN(CC)/C(S)=C/Cl
Product: C=C=NCC.SC#CCl
Barrier: 2.90 ± 0.03 eV
Reaction energy: +1.21 ± 0.03 eV


Reactant: COC(O)(CCN)C(C)=O
Product: CC(=O)C(=O)CCN.CO
Barrier: 2.10 ± 0.03 eV
Reaction energy: +0.59 ± 0.03 eV

Reactant: COC(O)(CCN)C(C)=O
Product: C.COC(=O)CCN.[C-]#[O+]
Barrier: 2.96 ± 0.03 eV
Reaction energy: -0.03 ± 0.03 eV

Reactant: COC(O)(CCN)C(C)=O
Product: C=CC(O)(OC)C(C)=O.N
Barrier: 3.01 ± 0.03 eV
Reaction energy: +0.72 ± 0.03 eV

Reactant: COC(O)(CCN)C(C)=O
Product: CC(=O)/C(O)=C/CN.CO
Barrier: 3.08 ± 0.03 eV
Reaction energy: +0.70 ± 0.03 eV

Reactant: COC(O)(CCN)C(C)=O
Product: C=C(O)C(O)(CCN)OC
Barrier: 3.20 ± 0.03 eV
Reaction energy: +0.64 ± 0.03 eV

Reactant: COC(O)(CCN)C(C)=O
Product: CC(=O)NCC[C]O.CO
Barrier: 3.20 ± 0.03 eV
Reaction energy: +2.30 ± 0.03 eV

Reactant: COC(O)(CCN)C(C)=O
Product: CO/C(=C\CN)C(C)=O.O
Barrier: 3.31 ± 0.03 eV
Reaction energy: +0.91 ± 0.03 eV

Reactant: COC(O)(CCN)C(C)=O
Product: CCN.COC(=O)C(C)=O
Barrier: 3.84 ± 0.03 eV
Reaction energy: +0.22 ± 0.03 eV


Reactant: C=CCCC(O)(OC)c1ccccc1
Product: C=CCCC(=O)c1ccccc1.CO
Barrier: 2.03 ± 0.02 eV
Reaction energy: +0.38 ± 0.02 eV


Reactant: CC(C)=N/C=C(/C)CN
Product: CC1=CNC(C)(C)NC1
Barrier: 2.65 ± 0.03 eV
Reaction energy: -0.51 ± 0.03 eV

Reactant: CC(C)=N/C=C(/C)CN
Product: C=C(C)/N=C/C(C)CN
Barrier: 2.81 ± 0.03 eV
Reaction energy: +0.13 ± 0.03 eV

Reactant: CC(C)=N/C=C(/C)CN
Product: C=C(C)N/C=C(/C)CN
Barrier: 2.84 ± 0.03 eV
Reaction energy: +0.11 ± 0.03 eV


Reactant: CC1(N)CC1=C=C=O
Product: C=C(C#C[O-])C(C)=[NH2+]
Barrier: 0.40 ± 0.02 eV
Reaction energy: -0.42 ± 0.02 eV


Reactant: CC[C@@](O)(Cl)[C@@H](O)C=O
Product: CCC(=O)C(O)C=O.Cl
Barrier: 1.52 ± 0.03 eV
Reaction energy: +0.42 ± 0.03 eV

Reactant: CC[C@@](O)(Cl)[C@@H](O)C=O
Product: CCC(=O)Cl.O/C=C\O
Barrier: 1.79 ± 0.03 eV
Reaction energy: +0.77 ± 0.03 eV

Reactant: CC[C@@](O)(Cl)[C@@H](O)C=O
Product: C/C=C(\O)C(O)C=O.Cl
Barrier: 1.79 ± 0.03 eV
Reaction energy: +0.79 ± 0.03 eV

Reactant: CC[C@@](O)(Cl)[C@@H](O)C=O
Product: CC/C(O)=C(\O)C=O.Cl
Barrier: 1.93 ± 0.03 eV
Reaction energy: +0.55 ± 0.03 eV

Reactant: CC[C@@](O)(Cl)[C@@H](O)C=O
Product: CC[C@]1(Cl)O[C@H](O)[C@@H]1O
Barrier: 2.37 ± 0.03 eV
Reaction energy: +0.53 ± 0.03 eV


Reactant: CCC1CN(C(C)=O)O1
Product: C=NC(C)=O.CCC=O
Barrier: 1.99 ± 0.09 eV
Reaction energy: -0.94 ± 0.03 eV